Calculated reactions (gas phase, electronic energies; relative to separate molecules)

CCC(=O)[CH:2]=[CH2:1].[O+](=[O:3])[O-:4] → CCC(=O)[CH:2]1[CH2:1][O:3]O[O:4]1 ([3+2] cycloaddition): formed C1–O3, C2–O4; barrier 14 ± 2 kJ/mol

C=CC(=O)[CH2:1]C.[O+](=[O:2])[O-:3] → C=CC(=O)[CH:1](C)[O:2]O[OH:3] (addition): broken C1–H4; formed C1–O2, H4–O3; barrier 99 ± 8 kJ/mol

C[Si](C)(C)CC(=O)[CH:2]=[CH2:1].[O+](=[O:3])[O-:4] → C[Si](C)(C)CC(=O)[CH:2]1[CH2:1][O:4]O[O:3]1 ([3+2] cycloaddition): formed C1–O4, C2–O3; barrier 18 ± 4 kJ/mol

C=C[C:1](C[Si](C)(C)C)=[O:2].[O+](=[O:3])[O-:4] → C=C[C:1]1(C[Si](C)(C)C)[O:2][O:3]O[O:4]1 ([3+2] cycloaddition): formed C1–O4, O2–O3; barrier 96 ± 4 kJ/mol

C=[CH:1]C(=O)C[Si](C)(C)C.[O+](=[O:2])[O-:3] → C=[C:1](C(=O)C[Si](C)(C)C)[O:2]O[OH:3] (addition): broken C1–H4; formed C1–O2, H4–O3; barrier 132 ± 9 kJ/mol

C[Si](C)(C)CC(=O)C=[CH2:1].[O+](=[O:2])[O-:3] → C[Si](C)(C)CC(=O)/C=[CH:1]/[O:2]O[OH:3] (addition): broken C1–H4; formed C1–O2, H4–O3; barrier 148 ± 9 kJ/mol

C[Si](C)(C)CC(=O)C=[CH2:1].[O+](=[O:2])[O-:3] → C[Si](C)(C)CC(=O)/C=[CH:1]\[O:2]O[OH:3] (addition): broken C1–H4; formed C1–O2, H4–O3; barrier 158 ± 9 kJ/mol

COCCC(=O)[CH:2]=[CH2:1].[O+](=[O:3])[O-:4] → COCCC(=O)[CH:2]1[CH2:1][O:4]O[O:3]1 ([3+2] cycloaddition): formed C1–O4, C2–O3; barrier 17 ± 2 kJ/mol

C=CC(=O)C[CH2:1]OC.[O+](=[O:2])[O-:3] → C=CC(=O)C[CH:1](OC)[O:2]O[OH:3] (addition): broken C1–H4; formed C1–O2, H4–O3; barrier 80 ± 9 kJ/mol

C=[CH:1]C(=O)CCOC.[O+](=[O:2])[O-:3] → C=[C:1](C(=O)CCOC)[O:2]O[OH:3] (addition): broken C1–H4; formed C1–O2, H4–O3; barrier 142 ± 9 kJ/mol